Calculated relative energies of isomers, kcal/mol (gas phase, no zero-point energy; best shapes found; from a machine-learned potential)

O=C(CN[N+](=O)[O-])OCc1ccccc1  0.0
O=C(C/N=[N+](\[O-])O)OCc1ccccc1  9.6 ± 1.1
N=[N+]([O-])OCC(=O)OCc1ccccc1  16.0 ± 1.1
O=C(/C=[NH+]/N([O-])O)OCc1ccccc1  37.7 ± 1.1

---

FC1(Cl)C=CCN1  0.0
FC(Cl)C1=CCN1  33.2 ± 0.5
F[C@@]12NC[C@@H]1[C@@H]2Cl  37.3 ± 0.5
FC1=[NH+][CH-]C1CCl  64.0 ± 0.5